Ring closure (ring of 6): 5 computed examples (gas phase, no zero-point energy; closed-shell steps only)

reaction energy, barrier in kJ/mol
C=C(C)/C(C)=C(/C)C=O → CC1=COCC(C)=C1C: -13 ± 2, 98 ± 2
FC#C/C=C\C1=CC1 → FC1=C=CC=C2CC12: -35 ± 2, 105 ± 2
C=C/N=C(\C=O)CC → CCC1=COCC=N1: -22 ± 2, 107 ± 2
O=C([O-])Cc1ccco1 → O=C1CC2=C[CH-]C(O1)O2: 246 ± 2, 255 ± 2
C/C=C/C#C/C(CC)=N\C → CCC1=C=C=CC(C)N1C: 184 ± 3, 430 ± 9